Calculated start, saddle point and product (electronic energies, gas phase; machine-learned potential, ±1.3 kcal/mol)

CC1=NSC12N=C2O → C/C(N=S)=C1N=C\1O (ring opening)

Start (Å)
C -0.8 -0.3 1.6
C 0.3 0.4 0.9
N 1.0 1.3 1.3
S 2.0 1.4 -0.2
C 0.8 0.1 -0.5
N 1.0 -1.3 -1.1
C 0.3 -0.5 -1.7
O -0.5 -0.4 -2.8
H -0.6 -1.3 1.7
H -1.0 0.2 2.6
H -1.8 -0.2 1.1
H -0.8 0.5 -2.8

Saddle point (Å), 27.3 kcal/mol above the start
C -0.6 -0.5 1.8
C 0.1 0.2 0.8
N 0.5 1.4 0.9
S 1.7 1.8 -0.2
C 0.4 -0.3 -0.5
N 0.2 -1.5 -1.3
C 0.1 -0.4 -1.8
O -0.1 0.2 -3.0
H 0.1 -1.3 2.3
H -0.9 0.2 2.6
H -1.5 -1.1 1.4
H -0.0 1.1 -2.9

Product (Å), 17.1 kcal/mol from the start
C -0.5 -0.6 1.9
C -0.0 0.1 0.7
N 0.6 1.3 0.8
S 1.2 2.2 -0.5
C -0.2 -0.4 -0.6
N -0.6 -1.5 -1.5
C -0.0 -0.4 -1.9
O 0.4 0.2 -3.0
H 0.4 -0.9 2.5
H -1.1 0.1 2.5
H -1.1 -1.4 1.7
H 0.8 1.0 -2.6

Changing bonds at start, saddle and product (Å; atoms numbered as listed): S4–C5 1.82, 2.55, 2.94